Lowest calculated barriers found (gas phase, electronic energies; reactants and products apart; machine-learned potential, ±0.03 eV)

**C=C(N)SN.NC(N)N1CS1**
1. CC(=N)SN.NC(N)N1CS1; reaction energy -0.41 eV, barrier 2.06 eV
2. NS[C-]([NH3+])CC1SN1C(N)N; reaction energy 1.04 eV, barrier 2.85 eV  (addition)